Isomers, calculated energies in kcal/mol (gas phase, electronic energies; best shapes found; ±0.6 kcal/mol)

isomer,energy
CN(C=S)CN,0
CNCNC=S,4
CN1CNC1S,28
CN1C[NH2+]C1[S-],43

isomer,energy
N=CC1=NCCCC1,0
N/C=C1\CCCC=N1,1
N=C=C1CCCCN1,19
N/C=C1/CCC2CN12,22
C1=NC12CCCCN2,29

isomer,energy
C=C=C(O)NCN,0
NCNC#CCO,7
OC[C-]1C=NC[NH2+]1,9

isomer,energy
N[C@@H]1[C@H]2N[Si@H](O)[C@H](S)N12,0
N=C/[N+](=C\N)C(S)[SiH2][O-],32
N=C/[N+](=C/N)C(S)[SiH2][O-],39
N/C=C/NO[SiH2]/N=C\S,47
N[C@@H]1[C@H]2NO[SiH2][C@H](S)N12,70

isomer,energy
O=CPOC(Cl)CF,0
O[C@@H]1PO[C@@]1(Cl)CF,0
O=CC(Cl)(CF)OP,2

isomer,energy
O=C(O)COC(=O)CCl,0
O=C(CO)OC(=O)CCl,12
O=C(CCl)OC1(O)CO1,34